Loss of ethanol, calculated reaction energy and barrier (electronic energies, gas phase; products apart; closed-shell steps only; ±0.6 kcal/mol)

reaction energy, barrier in kcal/mol
CCOPO | CCO.O=P | +40 | 41
C#CC(CC)(NCC)OCC | C#C/C(CC)=N\CC.CCO | +8 | 49
CCO[C@H](N)[C@H]1[C@H](F)[C@@H]1Cl | CCO.N=C[C@H]1[C@H](F)[C@@H]1Cl | +16 | 57
CCOCCC(C)F | C=CC(C)F.CCO | +18 | 71
CCOPN(C)O | C/N=[PH+]/[O-].CCO | -17 | 74
C=NCC(=C)OCC | C#CCN=C.CCO | +35 | 82